Calculated reactions, lowest barriers found (gas phase, no zero-point energy; reactants and products apart; closed-shell steps only)

reaction, barrier, reaction energy (kcal/mol)
CC1=NCCN1CN -> C=N.CC1=NCCN1 | 49.5 ± 0.6 | 20.7 ± 0.6
CC1=NCCN1CN -> CC1=NCC=N1.CN | 69.2 ± 2.1 | 16.1 ± 0.6
CC1=NCCN1CN -> C=C1NCCN1CN | 71.1 ± 0.6 | 10.4 ± 0.6
CC1=NCCN1CN -> C=C1[N-]CC[NH+]1CN | 77.3 ± 0.6 | 49.2 ± 0.6
CC1=NCCN1CN -> C/C(=N\CN)N1CC1 | 83.7 ± 2.1 | 32.4 ± 0.6
CC1=NCCN1CN -> C/C=N\C(C)=N\CN | 85.7 ± 0.6 | 15.2 ± 0.6
C[C@@H]1C=C(Cl)O[C@@H]1CS -> C[C@@H]1C[C@@]2(Cl)O[C@@H]1CS2 | 39.7 ± 0.6 | -13.6 ± 0.6
C[C@@H]1C=C(Cl)O[C@@H]1CS -> C[C@H]1[C@@H](CS)[C@H]1C(=O)Cl | 53.5 ± 2.1 | -4.5 ± 0.6
C[C@@H]1C=C(Cl)O[C@@H]1CS -> C/C(=C/C(=O)Cl)CCS | 55.6 ± 0.6 | -13.0 ± 0.6
C[C@@H]1C=C(Cl)O[C@@H]1CS -> CC(/C=C/S)CC(=O)Cl | 63.0 ± 0.6 | -9.8 ± 0.6
C[C@@H]1C=C(Cl)O[C@@H]1CS -> C=S.CC1C=C(Cl)OC1 | 85.4 ± 0.6 | 29.6 ± 0.6
N[C@@H]1CCS[C@H](NSCl)C1 -> NC(C/C=N/SCl)CCS | 62.8 ± 0.7 | 20.7 ± 0.7
N[C@@H]1CCS[C@H](NSCl)C1 -> CC(N)CCS/C=N/SCl | 102.9 ± 0.7 | 21.0 ± 0.7
CC(O)(O)C=C=CC=O -> CC(O)(O)C#C/C=C\O | 44.4 ± 0.4 | 6.5 ± 0.4
CC(O)(O)C=C=CC=O -> CC(=O)C=C=CC=O.O | 44.8 ± 0.4 | 5.2 ± 0.4
CC(O)(O)C=C=CC=O -> C/C(O)=C/C#CC=O.O | 61.1 ± 0.4 | 12.6 ± 0.4
CC(O)(O)C=C=CC=O -> CC(O)=C=C=CC=O.O | 64.1 ± 0.4 | 21.5 ± 0.4
CC(O)(O)C=C=CC=O -> C[C@@]1(O)O[C@@H]1/C=C/C=O | 71.8 ± 0.4 | -1.1 ± 0.4
CC(O)(O)C=C=CC=O -> C.O=CC=C=CC(=O)O | 81.6 ± 0.4 | -3.4 ± 0.4
N#CSCC=O -> C=C=O.N=C=S | 63.4 ± 0.4 | 10.9 ± 0.4
N#CSCC=O -> N#CS/C=C/O | 64.7 ± 0.5 | 6.0 ± 0.4
N#CSCC=O -> C=CON=C=S | 64.9 ± 0.5 | 52.5 ± 0.5
N#CSCC=O -> S=C=NC1CO1 | 65.1 ± 0.6 | 16.1 ± 0.4
N#CSCC=O -> N#CSC1CO1 | 70.1 ± 0.4 | 22.9 ± 0.4
N#CSCC=O -> O=C/N=C1\CS1 | 78.3 ± 0.5 | 13.7 ± 0.4
N#CSCC=O -> N=c1occs1 | 82.2 ± 2.0 | -3.8 ± 0.5
N#CSCC=O -> N=C1SC1C=O | 87.3 ± 0.4 | 13.8 ± 0.4
C=CNC1=NC1.OC/C=C/Br -> OCC(CBr)C/C=N/C1=NC1 | 31.7 ± 0.9 | -23.5 ± 0.8
CC1=C(C=S)OC1 -> C=C(C)C(=O)C=S | 29.5 ± 0.5 | -20.2 ± 0.5
CC1=C(C=S)OC1 -> C=C1CO/C1=C/S | 29.8 ± 0.5 | 0.0 ± 0.5
CC1=C(C=S)OC1 -> CC1=CO/C1=C\S | 59.5 ± 0.5 | 3.8 ± 0.5
O=NC1=C=COC(Br)[SiH2]1 -> C#CC#[N+][O-].O=C[SiH2]Br | 23.3 ± 0.6 | -21.1 ± 0.6
O=NC1=C=COC(Br)[SiH2]1 -> O/N=C1/C2=CO[C@@H](Br)[Si@@H]21 | 29.6 ± 0.6 | 10.6 ± 0.6
O=NC1=C=COC(Br)[SiH2]1 -> O=NC1=C=COC[SiH]1Br | 35.8 ± 2.1 | -35.7 ± 0.7
O=NC1=C=COC(Br)[SiH2]1 -> C#CC(=[SiH2])N=O.O=CBr | 38.1 ± 2.1 | 34.7 ± 0.6
O=NC1=C=COC(Br)[SiH2]1 -> O=NC1=C2CO[C@@H](Br)[Si@H]21 | 43.5 ± 0.7 | 11.8 ± 2.1
O=NC1=C=COC(Br)[SiH2]1 -> Br.O=NC1=C=COC=[SiH]1 | 56.5 ± 0.6 | 37.8 ± 0.6
CC1=NCO[C]1.CCC(P)N=O -> CCC(P)/[N+]([O-])=C1\OCN=C1C | 0.5 ± 0.8 | -68.8 ± 0.8
CC1=NCO[C]1.CCC(P)N=O -> CC[C@@](P)(N=O)[C@H]1OCN=C1C | 9.4 ± 0.9 | -59.1 ± 0.8
CC1=NCO[C]1.CCC(P)N=O -> CC1=NCO[C@@H]1CC[C@H](P)N=O | 46.8 ± 0.8 | -60.2 ± 0.8
CCC(CC=S)=C(C)C -> C=C(C)C1(CC)CCS1 | 46.0 ± 2.1 | -2.6 ± 0.7
CCC(CC=S)=C(C)C -> C=C(C)/C(=C\CS)CC | 46.5 ± 0.6 | 0.0 ± 0.6
CCC(CC=S)=C(C)C -> C/C=C1/CCSC1(C)C | 52.2 ± 2.1 | -15.8 ± 0.7
CCC(CC=S)=C(C)C -> C/C=C1\CCSC1(C)C | 52.6 ± 2.1 | -17.7 ± 0.7
CCC(CC=S)=C(C)C -> CCC1C=CSC1(C)C | 57.4 ± 0.6 | -19.0 ± 0.7
CCC(CC=S)=C(C)C -> CC[C@@]12C[C@@H](S1)C2(C)C | 57.5 ± 0.7 | 20.8 ± 0.7
N#CF.O=C=C(F)F -> O=C1N=C(F)C1(F)F | 15.8 ± 0.6 | -53.8 ± 0.6
N#CF.O=C=C(F)F -> O=C1C(F)=NC1(F)F | 16.2 ± 0.6 | -54.9 ± 0.6
C=CC(F)=C1CCCC1 -> C/C=C(/F)C1=CCCC1 | 39.7 ± 0.6 | -0.1 ± 0.6